Loss of methane: 6 computed examples (gas phase, electronic energies; products apart; closed-shell steps only)

barrier, reaction energy in kcal/mol
CO/C(CC(F)F)=N\CO | C.O=C(CC(F)F)/N=C\O | 65.9 ± 0.7 | -18.3 ± 0.7
CO/C(C)=N\CO | C.CC(=O)/N=C\O | 66.2 ± 0.5 | -18.7 ± 0.5
CCC/C(=N/COc1ccccc1)OC | C.CCCC(=O)/N=C\Oc1ccccc1 | 68.9 ± 1.1 | -8.6 ± 1.1
CO/C(CC(F)F)=N\CC(F)(F)F | C.O=C(CC(F)F)/N=C/C(F)(F)F | 69.4 ± 0.9 | 6.5 ± 0.9
C/N=C(/Cc1ccco1)OC | C.C=NC(=O)Cc1ccco1 | 70.1 ± 0.8 | 0.1 ± 0.8
CC(/N=C\N)/C(N)=C/Cl | C.N=C/N=C\C(N)=C\Cl | 74.8 ± 0.6 | 23.2 ± 0.6